[R]C=C[O-] (loss of hydrogen): calculated barriers against R (gas phase, no zero-point energy; closed-shell steps only; lowest routes found)

R = bromo: [O-]/C=C\Br → [H][H].[O-]C#CBr

barrier, eV
C=C[O-] → C#C[O-].[H][H]: 2.55 ± 0.01
C/C=C\[O-] → CC#C[O-].[H][H]: 2.65 ± 0.01
C=C(C)/C=C\[O-] → C=C(C)C#C[O-].[H][H]: 2.93 ± 0.01
[O-]/C=C\C(F)(F)F → [H][H].[O-]C#CC(F)(F)F: 3.08 ± 0.02
[O-]/C=C\Cl → [H][H].[O-]C#CCl: 3.09 ± 0.01
[O-]/C=C\Br → [H][H].[O-]C#CBr: 3.12 ± 0.01